Computed activation energies (gas phase, electronic energies; relative to separate molecules; closed-shell steps only; machine-learned potential)

Start: C=C(O)CC(C)(C)O

| product | barrier (kcal/mol) | kind |
|---|---|---|
| CC(=O)CC(C)(C)O | 57.7 ± 0.3 | [1,3] hydrogen shift |
| C=C(C)O.C=C(C)O | 63.6 ± 0.3 |  |
| C=C(O)C=C(C)C.O | 71.5 ± 0.3 | loss of water |
| C=C(C)O.CC(C)=O | 90.3 ± 0.3 | loss of acetone |
| CC1(C)CC(O)CO1 | 93.4 ± 0.3 |  |
| C.C=C(O)CC(C)=O | 93.7 ± 0.4 | loss of methane |
| C=C=O.CC(C)(C)O | 95.1 ± 0.4 | loss of ketene |

Start: CC(=N)CCF.CCC(O)C=S

| product | barrier (kcal/mol) | kind |
|---|---|---|
| C=C(CCF)NSCC(O)CC | 34.1 ± 0.8 | addition |